Partners for OCBr: lowest computed barriers found (gas phase, electronic energies; relative to separate molecules; products apart, ions in contact; ±0.5 kcal/mol)

barrier and reaction energy in kcal/mol
nitrone → C=O.CN(O)CBr   -2.8   -2.7
formonitrile oxide → C=O.O/N=C\Br   15.2   -11.1
pyrrole → C1=CC[NH+]=C1.C=O.[Br-]   22.3   11.2
1-methoxybutadiene → C=C[C@@H](CO)[C@H](Br)OC   33.5   -20.1
acetic acid → CC(O)(O)OCBr   38.1   1.8
methyl azide → C/N=N/NBr.C=O   43.1   27.2